Computed reactions and their energies (electronic energies, gas phase; reactants and products apart; closed-shell steps only; ±0.6 kcal/mol)

reaction, reaction energy (kcal/mol)
N=C1[C@H]2[C@H](N)[C@@H](N)[C@@H]12 -> N=C[C@@H](N)[C@H]1C=C1N | 5
N=C1[C@H]2[C@H](N)[C@@H](N)[C@@H]12 -> N=C1[NH2+][C@H]2[CH-][C@@H]1[C@@H]2N | 50
N=C1[C@H]2[C@H](N)[C@@H](N)[C@@H]12 -> N.N=C1[C@@H]2C(N)=C[C@H]12 | 22
N=C1[C@H]2[C@H](N)[C@@H](N)[C@@H]12 -> N#C[C@H]1C[C@H](N)[C@H]1N | -41
C[C@H](O)C[C@](C)(O)C(=O)Cl -> CC(=O)CC(C)O.Cl.[C-]#[O+] | 14
C[C@H](O)C[C@](C)(O)C(=O)Cl -> C[C@H](O)C[C@]1(C)O[C@@]1(O)Cl | 23
C[C@H](O)C[C@](C)(O)C(=O)Cl -> C/C=C/C(C)(O)C(=O)Cl.O | 15
C[C@H](O)C[C@](C)(O)C(=O)Cl -> C=C(CC(C)O)C(=O)Cl.O | 15
C[C@H](O)C[C@](C)(O)C(=O)Cl -> C=CCC(C)(O)C(=O)Cl.O | 17
C[C@H](O)C[C@](C)(O)C(=O)Cl -> C[C@]1(O)C[C@@H](O)C[C@@]1(O)Cl | 1
CC(P)OC#N.N=C1CNC1 -> CC(P)OC(=N)NC1=CNC1 | -24
CC(=O)NC(C)O[N+](=O)[O-] -> C/C=N/C(C)=O.O=[N+]([O-])O | 23
CC(=O)NC(C)O[N+](=O)[O-] -> C=CNC(C)=O.O=[N+]([O-])O | 18
CC(=O)NC(C)O[N+](=O)[O-] -> CC(=O)NC(C)=O.O=NO | -31
CC(=O)NC(C)O[N+](=O)[O-] -> CC(=N)O[N+](=O)[O-].CC=O | 34
C=c1oc(C)c(N)c1=C -> CC1=C(N)C2=C(CC2)O1 | 23
C=c1oc(C)c(N)c1=C -> C=C1C/C1=C(\N)C(C)=O | 25
C=c1oc(C)c(N)c1=C -> C=C1OC(C)C(=N)C1=C | 2
C[C@H]1CN2OCO[C@H]12 -> C=O.CC1C=[N+]([O-])C1 | 23
C[C@H]1CN2OCO[C@H]12 -> C=O.CC1CN1C=O | -16
C[C@H]1CN2OCO[C@H]12 -> C1=NOCO1.C=CC | 6
NS[SiH2]O.OC1([SiH3])CN1 -> N[SiH2]C1(O)CN1.O[SiH2]S | -40
C=C1CC(=O)C/C1=C/C -> C=CC1=C(C)CC(=O)C1 | -6
C=C=C[Si](C)(O)CCOCF -> C=C=C.C[Si](=O)CCOCF | 48
C[SiH2]C(O)S -> C[SiH2]C=S.O | 12
C[SiH2]C(O)S -> C[SiH](S)CO | -22
C[SiH2]C(O)S -> C[SiH2]C=O.S | 18
C[SiH2]C(O)S -> C.OC1[SiH2]S1 | 12
C[SiH2]C(O)S -> C[Si@H]1O[C@@H]1S.[H][H] | 21
C[SiH2]C(O)S -> C[SiH2]C(=O)S.[H][H] | 19
CB/C(N)=C(\F)SN -> CBC(=N)C(F)=S.N | 9
C=C=C(C)NC#N -> CC#CCN=C=N | 4
C=C=C(C)NC#N -> C=C(C#N)C(C)=N | -28
C=C=C(C)NC#N -> C=C=C=C.N=C=N | 32
C=C=C(C)NC#N -> C#CC(C)=N.C#N | 16